Computed reactions, easiest found (gas phase, electronic energies; relative to separate molecules; products apart, ions in contact; closed-shell steps only; machine-learned potential)

reaction, barrier, reaction energy (kcal/mol)
CC(CF)CC=N>>C=CCF.C=CN,59 ± 1,29 ± 1
CC(CF)CC=N>>C=C(C)CC=N.F,64 ± 1,12 ± 1
CC(CF)CC=N>>C=C(C)CF.C=N,78 ± 1,29 ± 1
CC(CF)CC=N>>CC(F)CCC=N,89 ± 1,-4 ± 1
CC(CF)CC=N>>CC1CC(=N)C1.F,89 ± 1,14 ± 1
CC(CF)CC=N>>C/C=C/C=N.CF,93 ± 1,23 ± 1
CC(CF)CC=N>>C#N.CC(C)CF,103 ± 1,9 ± 1
COC#CC(C)CCN>>C=CN.CC=C=COC,54 ± 1,11 ± 1
COC#CC(C)CCN>>CO[C][C@@H]1NCC[C@H]1C,60 ± 2,10 ± 1
COC#CC(C)CCN>>CO[C][C@@H]1NCC[C@@H]1C,62 ± 2,13 ± 1
COC#CC(C)CCN>>CO/C=C1\CC1CCN,88 ± 1,-4 ± 1
COC#CC(C)CCN>>C#COC.C/C=C/CN,105 ± 1,26 ± 1
C=CC/C=N/C.CB1C/C1=C/Br>>C=CC[C@@H](NC)[C@@H](Br)C1=CB1C,18 ± 1,-36 ± 1
C=CC/C=N/C.CB1C/C1=C/Br>>C/N=C/CCCC1B(C)/C1=C\Br,69 ± 1,-24 ± 1
CC1(C)CNC=C1O>>CC1(C)CNCC1=O,65 ± 1,-12 ± 1
CC1(C)CNC=C1O>>C.CC1=C(O)C=NC1,74 ± 1,6 ± 1
CC1(C)CNC=C1O>>CC(C)CNC=C=O,86 ± 1,16 ± 1
CNC(C)CCC(C)=N>>C=C(N)CCC(C)NC,70 ± 1,4 ± 1
CNC(C)CCC(C)=N>>C.CC1CCC(=N)N1C,75 ± 1,-8 ± 1
CNC(C)CCC(C)=N>>C.C/N=C/CCC(C)=N,84 ± 2,11 ± 1
CNC(C)CCC(C)=N>>CC#N.CCC(C)NC,99 ± 1,5 ± 1
NC(=C=O)C(N)Br>>NC(=C=O)C=[NH2+].[Br-],10 ± 1,3 ± 1
NC(=C=O)C(N)Br>>N/C=C(\N)C(=O)Br,10 ± 1,-24 ± 1
NC(=C=O)C(N)Br>>N/C(Br)=C(\N)C=O,52 ± 1,-12 ± 1
CCC1(C)CCN1>>C=C.CCC(C)=N,67 ± 2,10 ± 1
CCC1(C)CCN1>>C.CCC1=NCC1,85 ± 2,14 ± 1
C=C(C(C)=O)C(N)N>>C=C(C=N)C(C)=O.N,54 ± 1,13 ± 1
C=C(C(C)=O)C(N)N>>CC1=C(C(N)N)CO1,58 ± 1,27 ± 1
C=C(C(C)=O)C(N)N>>C=C(O)C(=C)C(N)N,68 ± 1,9 ± 1
C=C(C(C)=O)C(N)N>>C=CC(C)=O.N=CN,80 ± 2,12 ± 1
CSC[C@@H](C)[C@H](C)C=N>>C=S.CC(C)C(C)C=N,77 ± 2,25 ± 1
NC1=C(CP)C(N)(F)CC1>>F.N=C1CCC(N)=C1CP,25 ± 1,7 ± 1
NC1=C(CP)C(N)(F)CC1>>F.NC1=CCC(N)=C1CP,28 ± 1,17 ± 1
NC1=C(CP)C(N)(F)CC1>>C=C1C(=N)CCC1(N)F.P,55 ± 1,26 ± 1
NC1=C(CP)C(N)(F)CC1>>N.N=C1CCC(F)=C1CP,76 ± 1,17 ± 1
NC1=C(CP)C(N)(F)CC1>>N=C(F)CC/C(N)=C\CP,80 ± 1,16 ± 1
NC1=C(CP)C(N)(F)CC1>>CC/C(N)=C(/CP)C(=N)F,100 ± 1,10 ± 1
C=N/C(=N/N)C(=O)Br>>NN1CN=C1C(=O)Br,35 ± 1,18 ± 1
C=N/C(=N/N)C(=O)Br>>C#N.NN=C=C(O)Br,74 ± 1,44 ± 1
CSOC1(C)[C@@H](C)[C@@H]1C>>C=CC(C)C(C)=O.CS,42 ± 2,-12 ± 1
CSOC1(C)[C@@H](C)[C@@H]1C>>C/C=C(\C)C(C)OSC,73 ± 2,-7 ± 1
CSOC1(C)[C@@H](C)[C@@H]1C>>C=C(OSC)C(C)CC,76 ± 2,-7 ± 1